Calculated start, saddle point and product (gas phase, no zero-point energy; ±3 kJ/mol)

CCC(C)(C=O)CCl → C/C(=C/O)CCl.C=C (loss of ethylene)

Start (Å)
C 1.7 -0.1 -1.1
C 0.9 -0.7 0.0
C -0.4 0.1 0.3
C -1.2 -0.7 1.4
C -0.0 1.4 0.9
O -0.4 2.5 0.4
C -1.2 0.3 -0.9
Cl -1.6 -1.3 -1.7
H 2.7 -0.6 -1.2
H 1.9 0.9 -1.0
H 1.2 -0.3 -2.1
H 1.5 -0.7 0.9
H 0.7 -1.7 -0.2
H -2.1 -0.1 1.7
H -0.6 -0.8 2.3
H -1.4 -1.7 1.1
H 0.6 1.4 1.8
H -2.2 0.7 -0.7
H -0.7 0.9 -1.7

Saddle point (Å), 252 kJ/mol above the start
C 1.8 0.0 -1.2
C 1.2 -0.8 -0.3
C -0.7 0.2 0.5
C -1.2 -0.8 1.5
C 0.1 1.2 0.8
O 0.6 2.0 -0.1
C -1.5 0.3 -0.8
Cl -1.9 -1.3 -1.5
H 2.8 0.3 -0.9
H 1.3 1.2 -0.8
H 1.6 -0.0 -2.2
H 1.6 -1.1 0.7
H 0.5 -1.6 -0.7
H -2.3 -0.6 1.7
H -0.7 -0.6 2.5
H -1.1 -1.8 1.2
H 0.5 1.3 1.8
H -2.4 0.8 -0.6
H -0.9 0.8 -1.6

Product (Å), 137 kJ/mol from the start
C 2.6 -0.3 -1.8
C 2.0 -1.1 -1.0
C -1.1 0.4 0.8
C -1.8 -0.3 1.9
C 0.0 1.0 1.0
O 0.7 1.7 0.0
C -1.8 0.3 -0.5
Cl -1.7 -1.3 -1.3
H 3.5 0.2 -1.6
H 1.2 1.1 -0.5
H 2.2 -0.2 -2.8
H 2.4 -1.3 0.0
H 1.1 -1.6 -1.2
H -2.8 0.1 2.1
H -1.3 -0.2 2.9
H -1.9 -1.4 1.7
H 0.5 1.1 2.0
H -2.8 0.6 -0.5
H -1.3 1.0 -1.2

Changing bonds at start, saddle and product (Å; atoms numbered as listed): C1–H10 1.09, 1.39, 2.39; C2–C3 1.54, 2.22, 3.90; O6–H10 3.08, 1.21, 0.97


COC1(N)CCSC1=O → CO.N=C1CCSC1=O (loss of methanol)

Start (Å)
C 2.0 -0.9 0.4
O 0.8 -0.7 -0.4
C 0.0 0.4 -0.1
N 0.7 1.7 -0.3
C -1.2 0.3 -1.0
C -2.0 -0.9 -0.4
S -2.0 -0.7 1.4
C -0.5 0.3 1.3
O 0.1 0.7 2.3
H 1.7 -1.1 1.4
H 2.6 -0.0 0.4
H 2.5 -1.7 -0.1
H 1.2 1.9 0.5
H 1.2 1.7 -1.1
H -1.8 1.2 -0.9
H -0.9 0.1 -2.0
H -1.6 -1.8 -0.7
H -3.1 -0.8 -0.7

Saddle point (Å), 234 kJ/mol above the start
C 1.8 -1.1 0.3
O 1.0 -0.6 -0.7
C -0.1 0.9 -0.1
N 0.8 1.7 -0.6
C -1.3 0.5 -1.0
C -1.9 -0.8 -0.3
S -1.8 -0.5 1.5
C -0.4 0.6 1.3
O 0.2 1.1 2.2
H 1.3 -1.9 0.9
H 2.2 -0.4 1.0
H 2.7 -1.6 -0.1
H 1.3 2.1 0.3
H 1.3 0.6 -0.9
H -2.0 1.3 -1.0
H -1.0 0.3 -2.0
H -1.4 -1.7 -0.6
H -3.0 -0.9 -0.5

Product (Å), 48 kJ/mol from the start
C 1.9 -1.6 0.5
O 1.1 -1.2 -0.6
C -0.3 1.3 -0.2
N 0.6 2.1 -0.5
C -1.4 0.8 -1.0
C -1.9 -0.5 -0.3
S -1.7 -0.3 1.5
C -0.4 0.9 1.3
O 0.3 1.2 2.2
H 1.4 -2.4 0.9
H 2.0 -0.8 1.2
H 2.9 -2.0 0.1
H 1.2 2.3 0.3
H 1.5 -0.4 -1.1
H -2.2 1.6 -1.0
H -1.1 0.6 -2.0
H -1.4 -1.3 -0.7
H -3.0 -0.6 -0.5

Changing bonds at start, saddle and product (Å; atoms numbered as listed): O2–C3 1.43, 1.92, 2.91; N4–H14 1.01, 1.28, 2.72; O2–H14 2.57, 1.29, 0.96